Loss of hydrogen, calculated (electronic energies, gas phase; products apart; closed-shell steps only; ±0.6 kcal/mol)

barrier, reaction energy in kcal/mol
NB/C(N)=C\S>>NB1SC=C1N.[H][H]  47.9  19.0
C=C1C[BH-]2[OH+]C2/C(=C/Cl)C1C>>C=C1CB2O[C@@H]2/C(=C/Cl)[C@@H]1C.[H][H]  38.1  18.0
C=NC(O)COC>>C=NC(=O)COC.[H][H]  91.1  22.0
C/C(P)=C(\N)C(C)N>>C=C(P)C(=N)C(C)N.[H][H]  69.6  37.6